Lowest calculated barriers found (electronic energies, gas phase; relative to separate molecules; from a machine-learned potential, ±0.8 kcal/mol)

C=C1PC1O.CC1=CCC1C

| product | barrier (kcal/mol) | reaction energy (kcal/mol) |
|---|---|---|
| C[C@@H]1CC[C@@]1(C)CC1=P[C@@H]1O | 22.6 | -33.6 |
| C[C@@H]1[C@@H](CC2=P[C@H]2O)C[C@@H]1C | 22.6 | -33.5 |
| C[C@@H]1C=C[C@@]1(C)[C@@]1(C)P[C@@H]1O | 32.7 | -34.9 |